Ring closure (ring of 4): 6 computed examples (electronic energies, gas phase; machine-learned potential, ±0.6 kcal/mol)

reaction energy in kcal/mol
C=C(/C=C\Cl)C(O)CO>>OC[C@@H](O)C1=C[C@@H](Cl)C1  6.0
CC/C=C\C=C\OC>>CC[C@@H]1C=C[C@@H]1OC  14.4
C=C(C)/C(N)=C/OC>>COC1CC(C)=C1N  7.1
C/C(N)=C\C(=S)Br>>CC1(N)C=C(Br)S1  14.0
FC/N=N/C1=CCC1>>FCN1N=C2CCC21  23.0
C=C(C)C(=C=NCl)CC>>CCC1=C(C)C/C1=N\Cl  -8.9